Calculated barriers (gas phase, electronic energies; from a machine-learned potential, ±0.5 kcal/mol)

From C#CCNC(N)=S

| product | barrier (kcal/mol) |
|---|---|
| C#CC/N=C(\N)S | 37 |
| C=C=CSC(=N)N | 38 |
| C#CCNC(=N)S | 40 |
| C#CC/N=C(/[NH3+])[S-] | 47 |
| C#CC[NH2+]C(=N)[S-] | 47 |
| NC1=NCC=CS1 | 73 |

From C=N[C@@]1(C)CC[C@H]2C=C21

| product | barrier (kcal/mol) |
|---|---|
| C[C@@]12CC[C@H]3[C@@H](C=N1)[C@H]32 | 51 |
| C=C.C=NC(C)=C1C=C1 | 52 |
| C=NC1(C)CC=CC1=C | 57 |